Calculated reactions (gas phase, no zero-point energy; products apart; closed-shell steps only; machine-learned potential)

CC1C(=O)C[CH:1]=C1[OH:2] → CC1C(=O)C[CH2:1]C1=[O:2] ([1,3] hydrogen shift): broken O2-H3; formed C1-H3; activation energy 64 ± 1 kcal/mol, ΔE = -9 ± 1 kcal/mol

C[CH:1]1C(O)=C[CH2:3][C:2]1=O → C/[C:1](=C(\O)C=[CH2:3])[CH:2]=O (rearrangement): broken C1-H4, C2-C3; formed C2-H4; activation energy 66 ± 1 kcal/mol, ΔE = 15 ± 1 kcal/mol

CC1C([OH:4])=[CH:3]C[C:1]1=[O:2] → C[C@@H]1C(=[O:4])[C@H:3]2C[C@@:1]12[OH:2] (rearrangement): broken O4-H5; formed C1-C3, O2-H5; activation energy 68 ± 1 kcal/mol, ΔE = 31 ± 1 kcal/mol

C[CH:1]1C(O)=CCC1=[O:2] → C[C:1]1=C([OH:2])CC=C1O ([1,3] hydrogen shift): broken C1-H3; formed O2-H3; activation energy 77 ± 1 kcal/mol, ΔE = 8 ± 1 kcal/mol

C[CH:1]1C(=O)CC=[C:2]1[OH:3] → C[CH2:1]C(=O)CC=[C:2]=[O:3] (rearrangement): broken C1-C2, O3-H4; formed C1-H4; activation energy 88 ± 1 kcal/mol, ΔE = 12 ± 1 kcal/mol

C[C@H:1]1[CH2:2][C@:3]2(C)CCCO[N:4]12 → C/[CH:1]=[N:4]/OCCC[C:3](C)=[CH2:2] (rearrangement): broken C1-C2, C3-N4; activation energy 57 ± 2 kcal/mol, ΔE = 3 ± 1 kcal/mol

C[C@@]12CCC[O:2][N:3]1[C@@H:1](C)C2 → CC1(CCC[OH:2])C[C:1](C)=[N:3]1 (rearrangement): broken C1-H4, O2-N3; formed O2-H4; activation energy 59 ± 1 kcal/mol, ΔE = -27 ± 1 kcal/mol

C[C@H:1]1[CH2:2][C@:3]2(C)CCCO[N:4]12 → C/[CH:1]=[N:4]\OCCC[C:3](C)=[CH2:2] (rearrangement): broken C1-C2, C3-N4; activation energy 63 ± 2 kcal/mol, ΔE = 3 ± 1 kcal/mol

Cl[CH2:1][CH:2](C1=CCCCC1)[Cl:3] → Cl/[CH:1]=[CH:2]/C1=CCCCC1.[ClH:3] (loss of hydrogen chloride): broken C1-H4, C2-Cl3; formed Cl3-H4; activation energy 54 ± 1 kcal/mol, ΔE = 16 ± 1 kcal/mol

Cl[CH2:1][CH:2](C1=CCCCC1)[Cl:3] → Cl/[CH:1]=[CH:2]\C1=CCCCC1.[ClH:3] (loss of hydrogen chloride): broken C1-H4, C2-Cl3; formed Cl3-H4; activation energy 54 ± 1 kcal/mol, ΔE = 18 ± 1 kcal/mol

Cl[CH:3](C1=CCCCC1)[CH2:2][Cl:1] → Cl[C:3](C1=CCCCC1)=[CH2:2].[ClH:1] (loss of hydrogen chloride): broken Cl1-C2, C3-H4; formed Cl1-H4; activation energy 66 ± 1 kcal/mol, ΔE = 16 ± 1 kcal/mol

ClCC(Cl)[C:1]1=C[CH2:2][CH2:3][CH2:4]C1 → ClC[C@H](Cl)[C@@H:1](C=[CH2:2])C[CH:4]=[CH2:3] (rearrangement): broken C2-C3, C4-H5; formed C1-H5; activation energy 92 ± 1 kcal/mol, ΔE = 27 ± 1 kcal/mol

ClCC(Cl)[C:1]1=C[CH2:2][CH2:3][CH2:4]C1 → ClC[C@H](Cl)[C@H:1](C=[CH2:2])C[CH:4]=[CH2:3] (rearrangement): broken C2-C3, C4-H5; formed C1-H5; activation energy 93 ± 1 kcal/mol, ΔE = 26 ± 1 kcal/mol

C[N:1]=C=C(CCl)[OH:2] → C[NH+:1]=C=C(CCl)[O-:2] ([1,4] hydrogen shift): broken O2-H3; formed N1-H3; activation energy 41 ± 1 kcal/mol, ΔE = 7 ± 1 kcal/mol

CN=[C:1]=C(CCl)[OH:2] → C/N=[CH:1]/C(CCl)=[O:2] ([1,3] hydrogen shift): broken O2-H3; formed C1-H3; activation energy 50 ± 1 kcal/mol, ΔE = -23 ± 1 kcal/mol

CN=[C:1]=C(O)[CH2:2]Cl → C/N=[CH:1]\C(O)=[CH:2]\Cl ([1,3] hydrogen shift): broken C2-H3; formed C1-H3; activation energy 62 ± 1 kcal/mol, ΔE = -13 ± 1 kcal/mol

OC(CCl)=[C:2]=N[CH3:1] → O/C(CCl)=[CH:2]/N=[CH2:1] ([1,3] hydrogen shift): broken C1-H3; formed C2-H3; activation energy 72 ± 1 kcal/mol, ΔE = -16 ± 1 kcal/mol

CN=C=[C:1]([OH:2])[CH2:3]Cl → CN=C=[C:1]=[O:2].Cl[CH3:3] (loss of chloromethane): broken C1-C3, O2-H4; formed C3-H4; activation energy 105 ± 1 kcal/mol, ΔE = 30 ± 1 kcal/mol

C(=[CH2:1])=[C:2]1OC[CH:3]1[NH2:4] → C([CH3:1])#[C:2]OC[CH:3]=[NH:4] (rearrangement): broken C2-C3, N4-H5; formed C1-H5; activation energy 52 ± 1 kcal/mol, ΔE = 3 ± 1 kcal/mol

C=[C:1]=C1C(N)[CH2:3][O:2]1 → C=[C:1]1C(=[O:2])C(N)[CH2:3]1 ([1,3] shift of a group): broken O2-C3; formed C1-C3; activation energy 54 ± 2 kcal/mol, ΔE = -33 ± 1 kcal/mol

C=C=[C:1]1[O:2][CH2:3][CH:4]1N → C=C=[C:1]=[O:2].N[CH:4]=[CH2:3] (retro-[2+2] cycloaddition): broken C1-C4, O2-C3; activation energy 58 ± 2 kcal/mol, ΔE = 6 ± 1 kcal/mol

C=C=[C:1]1[O:2]C[CH:3]1N → C=C=[C:1]=[C:3](N)C[OH:2] (rearrangement): broken C1-O2, C3-H4; formed O2-H4; activation energy 91 ± 1 kcal/mol, ΔE = -9 ± 1 kcal/mol

CC(=O)[C:1]1(F)/C(=N/N)[CH2:2]1 → C/C([O-])=[C:1](\F)C(N=[NH2+])=[CH2:2] (ring opening): broken C1-C2; activation energy 29 ± 2 kcal/mol, ΔE = 25 ± 2 kcal/mol

N/N=C1\CC1(F)C([CH3:1])=[O:2] → N/N=C1\CC1(F)C(=[CH2:1])[OH:2] ([1,3] hydrogen shift): broken C1-H3; formed O2-H3; activation energy 70 ± 1 kcal/mol, ΔE = 13 ± 1 kcal/mol

CC(=O)[C:1]1([F:2])/C(=N/N)[CH2:3]1 → CC(=O)[C:1]1=[CH:3]C/1=N\N.[FH:2] (loss of hydrogen fluoride): broken C1-F2, C3-H4; formed F2-H4; activation energy 73 ± 1 kcal/mol, ΔE = 28 ± 1 kcal/mol

O=CC(N=[O:2])=[C:1]=O → O=CC1=N[O:2][C:1]1=O (ring closure (ring of 4)): formed C1-O2; activation energy 9 ± 1 kcal/mol, ΔE = -7 ± 1 kcal/mol

O=C=[C:1](C=[O:2])[N:3]=O → O=C=[C:1]=C[O:2][N:3]=O ([1,3] shift of a group): broken C1-N3; formed O2-N3; activation energy 31 ± 1 kcal/mol, ΔE = 30 ± 1 kcal/mol

O=C=[C:1](N=[O:3])[CH:2]=O → O=C=[C:1]=N[O:3][CH:2]=O ([1,3] shift of a group): broken C1-C2; formed C2-O3; activation energy 34 ± 1 kcal/mol, ΔE = 10 ± 1 kcal/mol

C[CH:1]([PH2:2])[O:3]C#[N:4] → C(=[O:3])=[NH:4].C[CH:1]=[PH:2] (loss of isocyanic acid): broken C1-O3, P2-H5; formed N4-H5; activation energy 26 ± 1 kcal/mol, ΔE = -10 ± 1 kcal/mol

P[CH:2]([CH3:1])[O:3]C#[N:4] → C(=[O:3])=[NH:4].P[CH:2]=[CH2:1] (loss of isocyanic acid): broken C1-H5, C2-O3; formed N4-H5; activation energy 32 ± 1 kcal/mol, ΔE = -7 ± 1 kcal/mol

C[CH:1]([PH2:2])[O:3]C#N → C[CH:1]=[PH:2].N#C[OH:3] (fragmentation): broken C1-O3, P2-H4; formed O3-H4; activation energy 51 ± 1 kcal/mol, ΔE = 15 ± 1 kcal/mol